Calculated reactions, lowest barriers found (electronic energies, gas phase; products apart)

CC(=O)OC1CN1CCl

| product | barrier (kJ/mol) | reaction energy (kJ/mol) |
|---|---|---|
| CC(=O)N(CCl)CC=O | 191 ± 3 | -81 ± 3 |
| CC(=O)OC/C=N/CCl | 198 ± 3 | -55 ± 3 |
| CC(=O)O/C(C)=N/CCl | 260 ± 9 | -73 ± 3 |
| C=NC(CCl)OC(C)=O | 261 ± 3 | -56 ± 3 |
| CC(=O)O/C(C)=N\CCl | 272 ± 9 | -82 ± 3 |
| CC(=O)OC(C)/N=C/Cl | 288 ± 9 | -79 ± 3 |
| C=C=O.OC1CN1CCl | 313 ± 3 | +161 ± 3 |